Easiest reactions found, calculated (gas phase, electronic energies; products apart; closed-shell steps only; from a machine-learned potential, ±0.5 kcal/mol)

product, barrier, reaction energy (kcal/mol)

C[SiH2]C(C)=N
C/[SiH]=C(\C)N	56	23  ([1,3] hydrogen shift)
CC1(N)C[SiH2]1	59	24
C[C@H]1N[Si@@H]1C	64	4
C.C[SiH2]C#N	81	-7  (loss of methane)
C.CC1=N[SiH2]1	85	29  (loss of methane)